[1,4] shift of a group: 10 computed examples (gas phase, no zero-point energy; closed-shell steps only; machine-learned potential)

(barrier; kcal/mol)
C=C[B-]12C[S+]1C2COC>>C=C[B-]12CSC1C[O+]2C  10.9 ± 0.6
C=[O+]CC(F)(F)F>>FCOC[C+](F)F  20.3 ± 0.5
C=C=NP1CC1>>C1#[N+][P-]CCC1  53.3 ± 2.0
C=CO/C(N)=C\N>>C=C[NH2+]/C=C(/N)[O-]  55.2 ± 2.1
O=C(C[N+](=O)[O-])SC[SiH3]>>O=NCC(=O)S(=O)C[SiH3]  61.0 ± 0.7
CSC(=O)C[N+](=O)[O-]>>CS(=O)C(=O)CN=O  61.7 ± 0.6
C#CCCSC(=O)C[N+](=O)[O-]>>C#CCCS(=O)C(=O)CN=O  63.2 ± 0.9
O=C(C[N+](=O)[O-])SCCO>>O=NCC(=O)S(=O)CCO  63.6 ± 0.7
CC(C)CSC(=O)CN>>CC(C)C[NH2+]CC(=O)[S-]  71.9 ± 0.6
CC(=O)SCCN>>[CH2-]/[S+]=C(/C)OCN  77.8 ± 0.5